Calculated reactions (gas phase, electronic energies; relative to separate molecules; from a machine-learned potential, ±0.04 eV)

**C=C1C=CBO1.NC1=CC1(O)Br**
→ C=C1C=CB([C@H]2[C@H](N)[C@@]2(O)Br)O1: barrier 0.72 eV  (addition)
→ C=C1OBC[C@H]1[C@H]1C(=N)[C@]1(O)Br: barrier 1.84 eV  (addition)


**CC(=C=N)CBr.FC1OC=C1Br**
→ C[C@](C#N)(CBr)[C@]1(Br)CO[C@H]1F: barrier 1.02 eV  (addition)
→ C[C@]1(CBr)C(=N)O[C@H]1/C(Br)=C/F: barrier 1.94 eV


**N=CCC=C=NC=O**
→ O/C=N\C1=CCC=N1: barrier 0.20 eV
→ N=CCC#C/N=C\O: barrier 1.53 eV  ([1,5] hydrogen shift)
→ N=CC1C=C1/N=C\O: barrier 2.07 eV


**C=C=C=NSC.O=C=NC(F)Br**
→ C=C(C(=O)/N=C/F)/C(Br)=N/SC: barrier 0.65 eV
→ C#C/C(=N\SC)N(C=O)C(F)Br: barrier 1.97 eV  (addition)